Computed activation energies (gas phase, no zero-point energy; relative to separate molecules; closed-shell steps only; machine-learned potential)

Reactant: CCC(O)(CO)OCN
Product: CCC(=O)CO.NCO
Barrier: 176 ± 3 kJ/mol

Reactant: CCC(O)(CO)OCN
Product: CC.NCOC(=O)CO
Barrier: 335 ± 3 kJ/mol

* * *

Reactant: C=C(C)ONC(N)(F)CCC
Product: C=C(C)O/N=C(/N)CCC.F
Barrier: 226 ± 3 kJ/mol

Reactant: C=C(C)ONC(N)(F)CCC
Product: C=C(C)O/N=C(/F)CCC.N
Barrier: 255 ± 3 kJ/mol

Reactant: C=C(C)ONC(N)(F)CCC
Product: C=C(C)O/N=C(\F)CCC.N
Barrier: 262 ± 3 kJ/mol

Reactant: C=C(C)ONC(N)(F)CCC
Product: C=C(C)ON/C(F)=C/CC.N
Barrier: 345 ± 3 kJ/mol

Reactant: C=C(C)ONC(N)(F)CCC
Product: CC[C@@H]1C[C@@H](C)ON[C@]1(N)F
Barrier: 488 ± 3 kJ/mol

* * *

Reactant: C/C(=C/N)C(C)C(N)=O
Product: C/C=C(\C)CN.N=C=O
Barrier: 257 ± 3 kJ/mol

Reactant: C/C(=C/N)C(C)C(N)=O
Product: C=C1[C@@H](C)[C@@](N)(O)[C@@H]1N
Barrier: 304 ± 3 kJ/mol

Reactant: C/C(=C/N)C(C)C(N)=O
Product: C/C=C(/C)C=N.NC=O
Barrier: 326 ± 3 kJ/mol

Reactant: C/C(=C/N)C(C)C(N)=O
Product: CC/C(C)=C\N.N=C=O
Barrier: 359 ± 3 kJ/mol

* * *

Reactant: CC1=CN=NC1.N[C@@H]1C[C@H](S)O1
Product: C[C@]1(S[C@H]2C[C@@H](N)O2)C=NNC1
Barrier: 124 ± 4 kJ/mol

Reactant: CC1=CN=NC1.N[C@@H]1C[C@H](S)O1
Product: C[C@@]1([C@H]2[C@H](S)O[C@@H]2N)C=NNC1
Barrier: 236 ± 4 kJ/mol

* * *

Reactant: CN[C@@]1([C@H](N)P)OO[C@H]2N[C@H]21
Product: CN[C@@]([O-])(/C=[NH+]/C=O)[C@H](N)P
Barrier: 108 ± 9 kJ/mol

Reactant: CN[C@@]1([C@H](N)P)OO[C@H]2N[C@H]21
Product: CN[C@@]1([C@H](N)P)O[C@@H]1NC=O
Barrier: 128 ± 9 kJ/mol

* * *

Reactant: CC(=S)/N=C\NS
Product: C/C(S)=N/C=N/S
Barrier: 41 ± 2 kJ/mol

Reactant: CC(=S)/N=C\NS
Product: C/C(=N/C=N)SS
Barrier: 175 ± 2 kJ/mol

* * *

Reactant: N=C/C(O)=N/CCl
Product: C=NC(=O)C=N.Cl
Barrier: 84 ± 2 kJ/mol

Reactant: N=C/C(O)=N/CCl
Product: N=CC(=O)/N=C\Cl.[H][H]
Barrier: 258 ± 2 kJ/mol

Reactant: N=C/C(O)=N/CCl
Product: N=C=C(O)NCCl
Barrier: 312 ± 2 kJ/mol

* * *

Reactant: CC(C)(C)[N+]#Cc1ccccc1
Product: C[N+]1=C(c2ccccc2)C1(C)C
Barrier: 398 ± 4 kJ/mol

* * *

Reactant: C[SiH](C)CC(=O)O
Product: C=C(O)O[SiH](C)C
Barrier: 156 ± 2 kJ/mol

Reactant: C[SiH](C)CC(=O)O
Product: C[SiH](C)C=C(O)O
Barrier: 285 ± 2 kJ/mol

Reactant: C[SiH](C)CC(=O)O
Product: C[SiH](C)C=C=O.O
Barrier: 315 ± 2 kJ/mol

* * *

Reactant: CCC(O)(CCN)C(=S)CF
Product: CC/C(O)=C/CN.FCC=S
Barrier: 221 ± 3 kJ/mol

Reactant: CCC(O)(CCN)C(=S)CF
Product: CC[C@@]1(CCN)O[C@]1(S)CF
Barrier: 224 ± 3 kJ/mol

Reactant: CCC(O)(CCN)C(=S)CF
Product: CCC(=O)CCN.FC[C]S
Barrier: 229 ± 3 kJ/mol

Reactant: CCC(O)(CCN)C(=S)CF
Product: C/C=C(\O)CCN.FCC=S
Barrier: 275 ± 3 kJ/mol

Reactant: CCC(O)(CCN)C(=S)CF
Product: C=CC(O)(CC)C(=S)CF.N
Barrier: 281 ± 3 kJ/mol

Reactant: CCC(O)(CCN)C(=S)CF
Product: C/C=C(/CCN)C(=S)CF.O
Barrier: 300 ± 3 kJ/mol

Reactant: CCC(O)(CCN)C(=S)CF
Product: CC.NCCC(=O)C(=S)CF
Barrier: 371 ± 3 kJ/mol

Reactant: CCC(O)(CCN)C(=S)CF
Product: CCC(=O)C(=S)CF.CCN
Barrier: 398 ± 3 kJ/mol

* * *

Reactant: C1O/C(=C2/CP2)S1
Product: C=S.O=C=C1CP1
Barrier: 191 ± 2 kJ/mol

* * *

Reactant: C#CCBN=C.C=NC=O
Product: C#CC[BH-]1OC=NC[N+]1=C
Barrier: 66 ± 3 kJ/mol

Reactant: C#CCBN=C.C=NC=O
Product: C=NBCC1=CCN=CO1
Barrier: 82 ± 3 kJ/mol

Reactant: C#CCBN=C.C=NC=O
Product: C=NBCC1=COC=NC1
Barrier: 98 ± 3 kJ/mol

Reactant: C#CCBN=C.C=NC=O
Product: C#CCB(C/N=C\O)N=C
Barrier: 133 ± 3 kJ/mol